Easiest reactions found, calculated (electronic energies, gas phase; products apart; from a machine-learned potential)

reactant: C/C=C\C(C)(F)/C=C/P
product: C=C[C@@H]1[C@H](CP)[C@]1(C)F
barrier: 40.8 ± 0.7 kcal/mol
reaction energy: +6.7 ± 0.6 kcal/mol

reactant: C/C=C\C(C)(F)/C=C/P
product: C=C(/C=C\C)/C=C/P.F
barrier: 54.1 ± 0.7 kcal/mol
reaction energy: +10.4 ± 0.6 kcal/mol

reactant: C/C=C\C(C)(F)/C=C/P
product: C/C=C\C(C)(F)CC=P
barrier: 59.7 ± 0.6 kcal/mol
reaction energy: -1.9 ± 0.6 kcal/mol

reactant: C/C=C\C(C)(F)/C=C/P
product: C=C[C@@H]1[C@@H](CP)[C@]1(C)F
barrier: 61.5 ± 2.1 kcal/mol
reaction energy: +6.4 ± 0.6 kcal/mol

reactant: C/C=C\C(C)(F)/C=C/P
product: C/C=C\C(C)=C=CP.F
barrier: 65.1 ± 0.6 kcal/mol
reaction energy: +20.8 ± 0.6 kcal/mol

reactant: C/C=C\C(C)(F)/C=C/P
product: C[C@@]1(F)C=CC[C@@H]1CP
barrier: 84.0 ± 0.6 kcal/mol
reaction energy: -20.6 ± 0.6 kcal/mol